Easiest reactions found, calculated (gas phase, electronic energies; relative to separate molecules; products apart, ions in contact; closed-shell steps only)

# CC(O)(O)P.CC(O)N=C=N
* CC(O)/N=C(/N)PC(C)(O)O, Ea = 203 ± 4 kJ/mol, ΔE = -118 ± 3 kJ/mol
* CC(O)/N=C/NPC(C)(O)O, Ea = 231 ± 3 kJ/mol, ΔE = -136 ± 3 kJ/mol


# N#CC[B-](O)(O)Cl
* N#CCB(O)O.[Cl-], Ea = 16 ± 2 kJ/mol, ΔE = -33 ± 2 kJ/mol
* OB(O)CCl.[C-]#N, Ea = 385 ± 2 kJ/mol, ΔE = 131 ± 2 kJ/mol
* C#N.O[B-]1(Cl)CO1, Ea = 388 ± 2 kJ/mol, ΔE = 200 ± 2 kJ/mol


# CC/C=C1\OCCC1F
* CC[C@H]1CC[C@H](F)C1=O, Ea = 260 ± 9 kJ/mol, ΔE = -64 ± 3 kJ/mol
* C=CC(F)C(=O)CCC, Ea = 295 ± 9 kJ/mol, ΔE = 3 ± 3 kJ/mol
* C/C=C/C1=CCCO1.F, Ea = 297 ± 3 kJ/mol, ΔE = 38 ± 3 kJ/mol
* CCCC1=[O+][CH-]CC1F, Ea = 360 ± 3 kJ/mol, ΔE = 193 ± 3 kJ/mol


# CC(=N)SC[SiH3]
* C[C-]1[NH2+][SiH2]CS1, Ea = 222 ± 2 kJ/mol, ΔE = 133 ± 2 kJ/mol
* CC#N.[SiH3]CS, Ea = 237 ± 2 kJ/mol, ΔE = 38 ± 2 kJ/mol
* CC1N[SiH2]CS1, Ea = 254 ± 2 kJ/mol, ΔE = -110 ± 2 kJ/mol
* C=C(N)SC[SiH3], Ea = 280 ± 2 kJ/mol, ΔE = 38 ± 2 kJ/mol
* C=C=N.[SiH3]CS, Ea = 302 ± 2 kJ/mol, ΔE = 155 ± 2 kJ/mol


# C=C(C(=O)O)C1OCO1
* C=C(C=O)C(=O)O.C=O, Ea = 171 ± 2 kJ/mol, ΔE = -18 ± 2 kJ/mol
* C/C(=C\OC=O)C(=O)O, Ea = 229 ± 2 kJ/mol, ΔE = -157 ± 2 kJ/mol
* OC1=C(C2OCO2)CO1, Ea = 257 ± 2 kJ/mol, ΔE = 161 ± 2 kJ/mol


# N=CCC(O)=S.NC1(S)C=N1
* N=CC(N)=S.N=CCC(O)=S, Ea = 49 ± 3 kJ/mol, ΔE = -186 ± 3 kJ/mol


# CC1(Cl)CC=CO1
* Cc1ccco1.Cl, Ea = 141 ± 2 kJ/mol, ΔE = 9 ± 2 kJ/mol
* C[C@H]1OC=C[C@H]1Cl, Ea = 237 ± 2 kJ/mol, ΔE = 10 ± 2 kJ/mol
* C[C@]1(Cl)C[C@@H]1C=O, Ea = 252 ± 9 kJ/mol, ΔE = 47 ± 2 kJ/mol
* C=C(Cl)CCC=O, Ea = 315 ± 2 kJ/mol, ΔE = 27 ± 2 kJ/mol


# C=C=C(N)C#CCS
* C=CC(N)=C=C1CS1, Ea = 130 ± 2 kJ/mol, ΔE = -52 ± 2 kJ/mol
* C=CC(N)=C=C=CS, Ea = 231 ± 2 kJ/mol, ΔE = -56 ± 2 kJ/mol
* C=C=C=C(N)C(=C)S, Ea = 249 ± 2 kJ/mol, ΔE = -54 ± 2 kJ/mol
* C=C=C(N)/C=C1\CS1, Ea = 260 ± 2 kJ/mol, ΔE = -48 ± 2 kJ/mol


# C=NC(C)C(=C=CC)CN
* CC=C=C1CNCNC1C, Ea = 201 ± 3 kJ/mol, ΔE = -58 ± 3 kJ/mol
* C=N.C=NC(C)C#CCC, Ea = 217 ± 3 kJ/mol, ΔE = 103 ± 3 kJ/mol
* C=CC1=C(CN)C(C)NC1, Ea = 261 ± 3 kJ/mol, ΔE = -115 ± 3 kJ/mol
* C/C=C1\CNC(C)\C1=C/N, Ea = 268 ± 9 kJ/mol, ΔE = -129 ± 3 kJ/mol


# C/C=C\C1C=C1.CNCC(C)=N
* CN/C=C(/C)NC(C)CC1C=C1, Ea = 173 ± 4 kJ/mol, ΔE = -64 ± 4 kJ/mol


# C=C=C(Cl)C(=O)F
* C=C1OC(F)=C1Cl, Ea = 209 ± 2 kJ/mol, ΔE = 121 ± 2 kJ/mol
* C=C(F)C(Cl)=C=O, Ea = 215 ± 2 kJ/mol, ΔE = 29 ± 2 kJ/mol
* C#C/C(Cl)=C(\O)F, Ea = 232 ± 2 kJ/mol, ΔE = 87 ± 2 kJ/mol
* O=C(F)C#CCCl, Ea = 272 ± 2 kJ/mol, ΔE = 15 ± 2 kJ/mol
* Fc1occc1Cl, Ea = 276 ± 2 kJ/mol, ΔE = -39 ± 2 kJ/mol
* C#CC(Cl)=C=O.F, Ea = 296 ± 2 kJ/mol, ΔE = 149 ± 2 kJ/mol


# C=N/C(C)=C(/Br)CC
* CCC1(Br)CN=C1C, Ea = 141 ± 2 kJ/mol, ΔE = -13 ± 2 kJ/mol
* Br.C=NC(C)=C=CC, Ea = 274 ± 2 kJ/mol, ΔE = 133 ± 2 kJ/mol
* C=C(Br)/C(C)=N\CC, Ea = 281 ± 2 kJ/mol, ΔE = -1 ± 2 kJ/mol
* CC1=NC[C@H](C)[C@@H]1Br, Ea = 313 ± 2 kJ/mol, ΔE = -105 ± 2 kJ/mol
* CC1=NCCCC1Br, Ea = 358 ± 2 kJ/mol, ΔE = -100 ± 2 kJ/mol
* CC1=C(Br)C(C)CN1, Ea = 382 ± 2 kJ/mol, ΔE = -72 ± 2 kJ/mol